[1,4] hydrogen shift, calculated barrier and reaction energy (electronic energies, gas phase; closed-shell steps only)

barrier, reaction energy in kcal/mol
C=C/C(N)=C1/CN1C → C/C=C(\[NH-])C1=[N+](C)C1: 64.3 ± 0.6, +45.7 ± 2.1
N/C=N/N([SiH2-])C=[NH2+] → N=CN([SiH3])/N=C/N: 42.6 ± 0.5, -21.7 ± 0.5
CCC#COCC → C/C=[O+]/[C-]=C/CC: 63.8 ± 0.3, +41.5 ± 0.3
C=NC(=C\O)/C(O)=C(\C)Cl → C=[NH+]C(=C\[O-])/C(O)=C(\C)Cl: 19.7 ± 0.7, +9.3 ± 0.7
C/C([O-])=C\C(=O)CCc1ccccc1 → CC(=O)CC(=O)C[CH-]c1ccccc1: 46.2 ± 0.6, +28.6 ± 0.6
C[C@H]1C=CN[C@]1(F)S → C[C@H]1CC=[NH+][C@]1(F)[S-]: 32.1 ± 0.6, +16.1 ± 0.6